Calculated reactions, lowest barriers found (electronic energies, gas phase; relative to separate molecules; products apart, ions in contact; closed-shell steps only)

FOC1CCO1
  FC1OCCO1   reaction energy -95.3 ± 0.4 kcal/mol; activation energy 31.7 ± 0.5 kcal/mol
  F.O=C1CCO1   reaction energy -92.1 ± 0.4 kcal/mol; activation energy 39.5 ± 2.1 kcal/mol  (loss of hydrogen fluoride)
  FC1CCOO1   reaction energy -40.0 ± 0.4 kcal/mol; activation energy 42.1 ± 0.4 kcal/mol
  OC1CC=[O+]1.[F-]   reaction energy +33.1 ± 2.0 kcal/mol; activation energy 61.3 ± 0.4 kcal/mol  (loss of fluoride)
  C1=COC1.OF   reaction energy +33.4 ± 0.4 kcal/mol; activation energy 62.8 ± 0.5 kcal/mol

---

C=C1OC1ON.N/C(Cl)=N\S
  C[C@@]1(N(S)C(=N)Cl)O[C@@H]1ON   reaction energy -27.6 ± 0.8 kcal/mol; activation energy 42.0 ± 0.8 kcal/mol  (addition)
  N=C(Cl)N(S)C[C@@H]1O[C@H]1ON   reaction energy -20.3 ± 0.8 kcal/mol; activation energy 50.4 ± 0.8 kcal/mol  (addition)

---

CC1(PO)C=C(F)C1
  C=C(F)/C=C(/C)PO   reaction energy -8.6 ± 0.6 kcal/mol; activation energy 31.7 ± 0.6 kcal/mol  (ring opening)
  C=C(F)/C=C(\C)PO   reaction energy -9.3 ± 0.6 kcal/mol; activation energy 37.5 ± 0.6 kcal/mol  (ring opening)
  C[C@@]12C[C@@H](F)[C@@H]1P2O   reaction energy -6.1 ± 0.6 kcal/mol; activation energy 46.0 ± 0.6 kcal/mol
  C=C(F)C/C(C)=P/O   reaction energy -12.3 ± 0.6 kcal/mol; activation energy 69.2 ± 2.1 kcal/mol